Easiest reactions found, calculated (gas phase, electronic energies; relative to separate molecules; products in contact; ±3 kJ/mol)

**C=C/C(CB(O)O)=[O+]\C(C)=O**
  CC1=[O+]CC=C(CB(O)O)O1   reaction energy -32 kJ/mol, barrier 60 kJ/mol  (ring closure (ring of 6))
  C=C1OC(C)C(CB(O)O)=[O+]1   reaction energy 37 kJ/mol, barrier 272 kJ/mol
  C=C/C(C)=[O+]\C(C)=O.O=BO   reaction energy 86 kJ/mol, barrier 431 kJ/mol

---

**C=CC=C.CC(C)c1ccccc1**
  CC(C)[C@@]12C=CC=C[C@@H]1CC=CC2   reaction energy -21 kJ/mol, barrier 175 kJ/mol  ([4+2] cycloaddition)
  C=CC(=C)[C@H]1C=C[C@H](C(C)C)C=C1   reaction energy 50 kJ/mol, barrier 287 kJ/mol  (addition)